Calculated reaction energies (gas phase, no zero-point energy; reactants and products apart; closed-shell steps only; from a machine-learned potential)

Reactions of C1=NC12CCS2.N#CCl

| product | reaction energy (kcal/mol) |
|---|---|
| ClC1=NC2N=C2CCS1 | -33.1 ± 0.7 |
| ClC1=NC2N=C2SCC1 | -32.4 ± 0.6 |

Reactions of COC1=C(/N=C(/C)Cl)C1

| product | reaction energy (kcal/mol) |
|---|---|
| C.C/C(Cl)=N/C1=CC1=O | -11.9 ± 0.6 |
| C=[O+][C-]1C/C1=N/C(C)Cl | 45.5 ± 2.1 |
| C=C(/N=C(/C)Cl)C(C)=O | -59.5 ± 0.6 |
| C=C(Cl)/N=C1/CC1OC | -3.6 ± 0.6 |
| C=C(Cl)NC1=C(OC)C1 | 11.6 ± 0.6 |

Reactions of CC(S)=C=C(C)C=O

| product | reaction energy (kcal/mol) |
|---|---|
| CC(=S)C1=C(C)C1O | 21.3 ± 0.6 |
| CC(=S)/C=C(/C)C=O | -10.7 ± 0.6 |
| CC1=C(C(C)C=O)S1 | 17.0 ± 0.6 |
| C=O.CC#CC(C)=S | 30.2 ± 0.6 |

Reactions of CO[C@](C)(O)[C@@](C)(O)Br

| product | reaction energy (kcal/mol) |
|---|---|
| Br.COC(C)(O)C(C)=O | 12.8 ± 0.7 |
| Br.C=C(O)C(C)(O)OC | 24.6 ± 0.7 |
| CC(=O)C(C)(O)Br.CO | 12.1 ± 0.7 |
| COC(C)(Br)C(C)(O)O | 3.0 ± 0.6 |
| CO[C@](C)(O)[C@@H](O)CBr | 9.7 ± 0.6 |
| C=C(Br)C(C)(O)OC.O | 25.6 ± 0.7 |

Reactions of C=C=C/C(=C\C)C(Br)=C=C

| product | reaction energy (kcal/mol) |
|---|---|
| C=C=C(Br)C1=CC(=C)C1C | -8.5 ± 0.7 |

Reactions of C=C(N)N=C=C=N

| product | reaction energy (kcal/mol) |
|---|---|
| N=C1[C]N=C(N)C1 | -1.5 ± 2.1 |
| C=C=N.N#CC=N | -10.6 ± 0.5 |
| CC(=N)N=C=C=N | -3.5 ± 0.5 |
| C=C(N)/N=C/C#N | -39.6 ± 0.5 |

Reactions of O=CN1CO1

| product | reaction energy (kcal/mol) |
|---|---|
| O=CNC=O | -75.6 ± 0.3 |
| C=O.N=C=O | -50.6 ± 0.3 |
| C1=NOCO1 | -19.0 ± 0.4 |
| C1OC2ON12 | 15.8 ± 0.3 |

Reactions of C=CC1(OO)CC1

| product | reaction energy (kcal/mol) |
|---|---|
| C=CC(=O)C=C.O | -66.2 ± 0.3 |
| C=CC(=O)CCO | -80.8 ± 0.3 |